Computed reactions, easiest found (electronic energies, gas phase; products apart; machine-learned potential, ±0.02 eV)

From CC(=O)C(=O)C[SiH3]
* C=C(O[SiH3])C(C)=O, barrier 1.41 eV; reaction energy -0.60 eV  ([1,3] shift of a group)
* C=C1OC1(C)O[SiH3], barrier 1.60 eV; reaction energy 0.71 eV
* CC1O[SiH2]CC1=O, barrier 2.05 eV; reaction energy -1.38 eV
* CC(=O)C1(O)C[SiH2]1, barrier 2.46 eV; reaction energy 0.91 eV
* CC(=O)/C(O)=C/[SiH3], barrier 2.79 eV; reaction energy 0.10 eV  ([1,3] hydrogen shift)
* C=[SiH2].CC(=O)C=O, barrier 2.80 eV; reaction energy 2.22 eV
* C=C(O)C(=O)C[SiH3], barrier 3.15 eV; reaction energy 0.20 eV  ([1,3] hydrogen shift)

---

From CC(S)OC(=N)O
* CC=S.NC(=O)O, barrier 0.69 eV; reaction energy -0.24 eV
* CC(S)OC(N)=O, barrier 1.47 eV; reaction energy -0.90 eV  ([1,3] hydrogen shift)
* C=CS.NC(=O)O, barrier 1.94 eV; reaction energy -0.12 eV
* CC=S.N=C(O)O, barrier 2.16 eV; reaction energy 0.57 eV
* CC(S)NC(=O)O, barrier 2.52 eV; reaction energy -1.00 eV  ([1,3] shift of a group)